Calculated barriers (gas phase, no zero-point energy; closed-shell steps only)

reaction, barrier (kcal/mol)
NSC1=C(O)COC1 >> N.O=C1COCC1=S  20 ± 1
NSC1=C(O)COC1 >> C=C(O)/C(C[O-])=[S+]/N  65 ± 1
NSC1=C(O)COC1 >> COCC(=C=O)SN  91 ± 1
C=C=C(/C=N\N=C)OC >> C=C=C=C/N=N\COC  59 ± 1
C=CC(S)/C(=C/O)NC >> C/C=C(S)/C(=C/O)NC  61 ± 1
C=CC(S)/C(=C/O)NC >> C.C=CC(S)C(=N)C=O  69 ± 2
CC[C@H](C)N(OC)[C@@H](C)Br >> CCC(C)/N=C(/C)Br.CO  59 ± 1